Easiest reactions found, calculated (gas phase, no zero-point energy; products apart; closed-shell steps only)

From CC1CC(=O)OC1=O

| product | reaction energy (eV) | barrier (eV) | kind |
|---|---|---|---|
| CC(C=C=O)C(=O)O | +1.11 ± 0.01 | 2.91 ± 0.01 |  |
| CC(=C=O)CC(=O)O | +1.10 ± 0.01 | 2.95 ± 0.01 |  |
| C=CC(=O)OC(=C)O | +1.76 ± 0.01 | 3.66 ± 0.01 |  |


From O=C1CC([N+](=O)[O-])C(=O)O1

| product | reaction energy (eV) | barrier (eV) | kind |
|---|---|---|---|
| O=C1CC=[N+]([O-])O1.O=C=O | -0.11 ± 0.03 | 1.74 ± 0.03 | loss of carbon dioxide |
| O=C1C/C(=[N+](\[O-])O)C(=O)O1 | +0.16 ± 0.03 | 2.45 ± 0.03 | [1,3] hydrogen shift |
| O=C1CC=[N+]([O-])OC(=O)O1 | +1.07 ± 0.03 | 2.51 ± 0.03 | [1,3] shift of a group |
| O=NOC1CC(=O)OC1=O | -0.06 ± 0.03 | 2.82 ± 0.03 | [1,2] shift of a group |
| O=C1C=CC(=O)O1.O=NO | +0.42 ± 0.03 | 3.52 ± 0.03 |  |


From O=C(O)CC1CC(=O)OC1=O

| product | reaction energy (eV) | barrier (eV) | kind |
|---|---|---|---|
| O=C1CC(C(=O)O)CC(=O)O1 | +0.22 ± 0.02 | 2.36 ± 0.02 |  |
| O=C1CC2=C(O1)OC(O)(O)C2 | +1.78 ± 0.02 | 2.47 ± 0.02 |  |
| O=C=C(CC(=O)O)CC(=O)O | +1.11 ± 0.02 | 2.87 ± 0.02 |  |
| O=C=CC(CC(=O)O)C(=O)O | +1.10 ± 0.02 | 2.99 ± 0.02 |  |
| O=C1C[C@@H]2C=C(O)O[C@@]2(O)O1 | +2.30 ± 0.02 | 3.36 ± 0.02 |  |
| C=C(O)OC(=O)/C=C/C(=O)O | +1.77 ± 0.02 | 3.49 ± 0.02 |  |
| O=C(O)CC1C=C(O)OC1=O | +0.93 ± 0.02 | 3.56 ± 0.02 | [1,3] hydrogen shift |
| O=C(O)CC1=C(O)OC(=O)C1 | +0.78 ± 0.02 | 3.57 ± 0.02 | [1,3] hydrogen shift |


From O=C1CC(OC(F)(F)F)C(=O)O1

| product | reaction energy (eV) | barrier (eV) | kind |
|---|---|---|---|
| O=C=CC(OC(F)(F)F)C(=O)O | +0.98 ± 0.04 | 2.86 ± 0.04 |  |
| O=C=C(CC(=O)O)OC(F)(F)F | +1.36 ± 0.04 | 3.23 ± 0.04 |  |
| O=C1OC(O)=CC1OC(F)(F)F | +0.87 ± 0.04 | 3.47 ± 0.04 | [1,3] hydrogen shift |
| O=C1CC(OC(F)(F)F)=C(O)O1 | +0.90 ± 0.04 | 3.60 ± 0.04 | [1,3] hydrogen shift |